Isomers by computed energy, kcal/mol (gas phase, no zero-point energy; best shapes found; machine-learned potential)

N=CC(C=O)OCCl  0.0
N=CC1(OCCl)CO1  14.6 ± 0.6
C=C(/C=[NH+]\[O-])OCCl  36.3 ± 0.6
ClCOC1=CNOC1  36.7 ± 0.6
ClCOC1=C[NH2+]O[CH-]1  91.3 ± 0.6

---

CCC(C)c1ccc(N)cc1  0.0
C[C@@H]1CC[C@@H]2C=C(N)CC=C12  18.9 ± 0.8
CCC(C)C1=CCC(=N)C=C1  26.6 ± 0.8

---

CC(C)=C1C[C@@H](C)[C@H](Br)O1  0.0
C=C(C(C)C)C(C)C(=O)Br  0.7 ± 0.7
C=C(O/C(Br)=C/C)C(C)C  23.9 ± 0.7

---

C=C1C([C@@H](O)CF)=N[C@@H]1C  0.0
C=C=C1N[C@@H](C)O[C@H]1CF  2.5 ± 0.7
C=C=C(/N=C/C)C(O)CF  8.0 ± 0.7
C#C/C(=N\CC)C(O)CF  8.5 ± 0.7
C=CN1C(C)=C1C(O)CF  49.1 ± 0.7

---

N=CCC(F)/C=C/CCl  0.0
N[C@@H]1C[C@@H](F)[C@@H]1/C=C/Cl  5.2 ± 0.6
F[C@@H]1C[C@H]2N[C@H](CCl)[C@@H]12  15.3 ± 0.6

---

O=[N+]=C=C([O-])[SiH2]Cl  0.0
O=N/C(Cl)=C1\O[SiH2]1  41.9 ± 0.5
O=N/C(Cl)=C\[O+]=[SiH-]  45.4 ± 0.5
O=[N+]=C(Cl)C([O-])=[SiH2]  71.5 ± 2.1

---

C[C@@H]1C=NN(C)[C@@]1(C)CF  0.0
C[C@@H]1CN=NC[C@@]1(C)CF  5.3 ± 0.7
C[C@@H]1C=[NH+][N-]C[C@@]1(C)CF  15.3 ± 0.7
C=CC(C)(CF)CNN=C  22.6 ± 0.7
C=NNCC(C)C(=C)CF  23.6 ± 0.7

---

N=C[C@@H]1/C(=C/N)[C@@H]1N  0.0
N=C[C@@H]1/C(=C/N)[C@H]1N  0.4 ± 0.6
N[C]/C=C(N)\C=C\N  1.4 ± 0.6
NC#CC(N)/C=C/N  4.2 ± 0.6

---

NC1=NSCCC1  0.0
N=C1CCCSN1  5.8 ± 0.5
N=C(N)CCC=S  9.5 ± 0.5
NC1=CCCSN1  9.9 ± 0.5
N[C@@]12C[C@@H]1CSN2  26.2 ± 0.5

---

CCc1coc(C)c1  0.0
CCC=C=C(C)C=O  27.9 ± 0.3
CC#CC(C=O)CC  33.1 ± 0.3
CC#C/C(=C\O)CC  33.3 ± 0.3
CC#C/C(=C/O)CC  36.9 ± 0.3
CCC1=C=C(C)OC1  62.7 ± 0.3